Substituent effects on [R]CNC(=O)CN ([1,3] shift of a group), calculated (electronic energies, gas phase; closed-shell steps only; lowest routes found; from a machine-learned potential, ±0.5 kcal/mol)

R = bromo: NCC(=O)NCBr → N=C(CN)OCBr

R,barrier / kcal/mol,reaction energy / kcal/mol
amino,56.1,14.4
hydroxy,67.2,18.4
ethyl,75.8,17.0
fluoro,79.2,18.0
chloro,80.5,19.3
bromo,80.7,20.9